Reactions found by calculation (electronic energies, gas phase; products apart; ±0.6 kcal/mol)

CCC1=[C:1](Cl)[CH:2]1[N:3]=[NH:4]>>CCC1=[CH:2][CH:1]1Cl.[N:3]#[N:4]
broken C2–N3, N4–H5; formed C1–H5
activation energy 18.2 kcal/mol, ΔE = -54.6 kcal/mol

CC[C:1]1=C(Cl)[CH:2]1[N:3]=[NH:4]>>CC[CH:1]1C(Cl)=[CH:2]1.[N:3]#[N:4]
broken C2–N3, N4–H5; formed C1–H5
activation energy 18.8 kcal/mol, ΔE = -45.2 kcal/mol

C[CH2:1][C:2]1=C(Cl)[CH:3]1N=[NH:4]>>C[CH:1]=[C:2]=C(Cl)/[CH:3]=N/[NH2:4]
broken C1–H5, C2–C3; formed N4–H5
activation energy 52.7 kcal/mol, ΔE = -20.1 kcal/mol